Loss of acetaldehyde, calculated (gas phase, no zero-point energy; products apart; closed-shell steps only)

(barrier, reaction energy; eV)
CC(O)CC1=CC=C=N1 → C=C1C=CC=N1.CC=O: 1.62 ± 0.09, -2.16 ± 0.09
C[C@H]1CON([C@@H](C)O)S1 → CC1CONS1.CC=O: 1.90 ± 0.03, +0.63 ± 0.03
C=NC1=P(OC(C)O)=C1NO → C=NC1=P(O)=C1NO.CC=O: 2.11 ± 0.03, +0.66 ± 0.03
C[C@H]1ON1[C@H](C)C#N → C/C=N/C#N.CC=O: 2.61 ± 0.03, -1.06 ± 0.02
CNBCC(C)=O → C=BNC.CC=O: 3.36 ± 0.02, +2.29 ± 0.02
COC(=C=C(C)C(C)O)C=N → CC=C=C(C=N)OC.CC=O: 3.74 ± 0.03, +0.82 ± 0.03